Computed activation energies (electronic energies, gas phase; relative to separate molecules; closed-shell steps only; machine-learned potential, ±3 kJ/mol)

reactant: C/C=N/CC#N.C[C@H]1N[Si@@H]1C
product: CCN(CC#N)[Si@]1(C)N[C@@H]1C
barrier: 154 kJ/mol

reactant: C/C=N/CC#N.C[C@H]1N[Si@@H]1C
product: C/C=N/CC(=N)N1[C@H](C)[Si@H]1C
barrier: 207 kJ/mol

reactant: NCO[C@H]1O[C@@H]1P
product: NCOC(P)C=O
barrier: 172 kJ/mol

reactant: NCO[C@H]1O[C@@H]1P
product: C=N.O[C@H]1O[C@@H]1P
barrier: 200 kJ/mol

reactant: NCO[C@H]1O[C@@H]1P
product: NCOC(O)C=P
barrier: 212 kJ/mol

reactant: CC1(C)N=N1.N[C@H]1C[C@@]1(O)Cl
product: CC(C)(N=N)O[C@@]1(Cl)C[C@@H]1N
barrier: 236 kJ/mol